Addition: 25 computed examples (gas phase, no zero-point energy; relative to separate molecules; closed-shell steps only; machine-learned potential)

(barrier; kJ/mol)
C#CC(=C)C#C.Cl[C@@H]1[C@@H]2CN12 | C#CC(C)=C=C[C@@H]1[C@H]2[C@@H](Cl)N21 | 277 ± 3
C[Si](C)(Cl)CC#N.c1c[nH]cn1 | C[Si@@](Cl)(CC#N)C[C@@H]1CN=CN1 | 378 ± 4
C1=CCC=C1.C[Si](C)(Cl)CCCl | C[Si@@](Cl)(CCCl)C[C@H]1C=CCC1 | 238 ± 4
C=C(NC)SN.FCC1=NCN1 | C=C(SN)N(C)C1(CF)NCN1 | 179 ± 4
C=P.C[Si](C)(Cl)CBr | CPC(Br)[Si](C)(C)Cl | 279 ± 2
CN.C[Si](C)(Cl)CCC#N | C[Si](C)(Cl)CCC(=N)CN | 390 ± 3
C[Si](C)(C)Cl.O=P(O)(O)O | C[Si](C)(Cl)CP(O)(O)(O)O | 212 ± 3
C=C(C)C[Si](C)(C)Cl.S | CC(CS)C[Si](C)(C)Cl | 233 ± 3
O/C=N\CPS.S=C=NCBr | OC(/N=C/PS)S/C=N\CBr | 183 ± 3
C=[N+]=[N-].C[Si](C)(Cl)Cc1ccncc1 | C=NNc1cnccc1C[Si](C)(C)Cl | 257 ± 4
C#CCC[Si](C)(C)Cl.Oc1ccccc1 | C=C(CC[Si](C)(C)Cl)C1C=CC=CC1=O | 139 ± 4
C[Si](C)(Cl)CBr.c1ccoc1 | C[Si](C)(Cl)[C@@H](Br)[C@@H]1C=CCO1 | 256 ± 3
C=CC=C.C[Si](C)(Cl)CCC(=O)O | C/C=C\CC[Si](C)(Cl)CCC(=O)O | 239 ± 9
C=CCC(C)=N.C=CCPNO | CC(=N)CC(C)C/C=C/PNO | 154 ± 4
C[Si](C)(Cl)CCN.O=[O+][O-] | C[Si](C)(Cl)CC(N)OOO | 60 ± 9
C[Si](C)(Cl)CC#N.c1ccoc1 | C[Si](C)(Cl)[C@@H](C#N)[C@@H]1CC=CO1 | 310 ± 4
C=CC(=C)OC.C[Si](C)(Cl)CC(F)F | C=C[C@@](C)(C[Si@@](C)(Cl)CC(F)F)OC | 308 ± 9
C=CN(C)C.C[Si](C)(Cl)CS | CC(SC[Si](C)(C)Cl)N(C)C | 83 ± 3
C=P.C[Si](C)(Cl)CB(O)O | C[Si](C)(Cl)CB(O)OCP | 217 ± 3
C#CC(O)(O)S.ClC1=CCNN1 | OC(O)(S)/C=C/C1CNN=C1Cl | 119 ± 4
C=P.COC(=O)C[Si](C)(C)Cl | CO/C(=C/[Si](C)(C)Cl)OCP | 172 ± 3
C=CC(=C)OC.C[Si](C)(C)Cl | CO/C(C)=C/CC[Si](C)(C)Cl | 237 ± 9
C=COC.C[Si](C)(Cl)CC(=O)O | COC(C)O/C(O)=C/[Si](C)(C)Cl | 165 ± 4
C[Si](C)(Cl)CBr.c1ccoc1 | C[Si](C)(Cl)[C@@H](Br)[C@H]1C=CCO1 | 263 ± 3
C=CC=C.C[Si](C)(Cl)CCC(=O)O | C/C=C\CC(CC(=O)O)[Si](C)(C)Cl | 218 ± 9